Calculated reactions and barriers (electronic energies, gas phase; reactants and products apart; closed-shell steps only)

reactant: COC[N:1](C)[C:2](=O)O[NH2:3]
product: COC[NH+:1](C)[C:2]1([O-])O[NH:3]1
bonds: broken N3–H4; formed N1–H4, C2–N3
barrier: 64.9 ± 0.6 kcal/mol
reaction energy: +42.4 ± 0.6 kcal/mol

reactant: CN(C(=O)ON)[CH2:3][O:2][CH3:1]
product: CN(C(=O)ON)[CH3:3].[CH2:1]=[O:2]
bonds: broken C1–H4, O2–C3; formed C3–H4
barrier: 76.2 ± 0.6 kcal/mol
reaction energy: +12.2 ± 0.6 kcal/mol

reactant: CO[CH2:1][N:2](C)[C:3](=O)ON
product: CO/[CH:1]=[N:2]\C.NO[CH:3]=O
bonds: broken C1–H4, N2–C3; formed C3–H4
barrier: 85.9 ± 0.6 kcal/mol
reaction energy: +24.5 ± 0.6 kcal/mol

reactant: C[N:4](C(ON)=[O:5])[CH2:3][O:2][CH3:1]
product: C/[N:4]=C(\ON)[O:5][CH3:1].[O:2]=[CH2:3]
bonds: broken C1–O2, C3–N4; formed C1–O5
barrier: 87.7 ± 0.6 kcal/mol
reaction energy: +41.0 ± 0.6 kcal/mol

---

reactant: N[CH2:1]/C=C1/OCC[S:2][CH:3]1C=O
product: N/[CH:1]=C/C(OCC[SH:2])=[CH:3]/C=O
bonds: broken C1–H4, S2–C3; formed S2–H4
barrier: 62.2 ± 0.8 kcal/mol
reaction energy: +2.8 ± 0.8 kcal/mol

reactant: NC/[CH:1]=[C:2]1/OCCS[CH:3]1C=[O:4]
product: NC[C@@H:1]1[C@H:2]2OCCS[C:3]2=C[O:4]1
bonds: broken C3–H5; formed C1–O4, C2–H5
barrier: 65.2 ± 0.8 kcal/mol
reaction energy: -6.1 ± 0.8 kcal/mol

reactant: NC/C=[C:1]1/[O:2]CCS[CH:3]1C=O
product: NCC=[C:1]=[C:3](C=O)SCC[OH:2]
bonds: broken C1–O2, C3–H4; formed O2–H4
barrier: 68.3 ± 0.8 kcal/mol
reaction energy: +20.0 ± 0.8 kcal/mol

reactant: NC/[CH:1]=[C:2]1\C(C=O)SCC[O:3]1
product: NC[C:1]#[C:2]C(C=O)SCC[OH:3]
bonds: broken C1–H4, C2–O3; formed O3–H4
barrier: 81.5 ± 0.8 kcal/mol
reaction energy: +26.4 ± 0.8 kcal/mol

---

reactant: CC(=O)N1N[C:3](=[O:4])S1.N1=NC(=[O:1])[NH:2]O1
product: CC(=O)N1N[C:3]([O:1]c2nno[n:2]2)([OH:4])S1
bonds: broken N2–H5; formed O1–C3, H5–O4
barrier: 14.4 ± 1.0 kcal/mol
reaction energy: +0.6 ± 1.0 kcal/mol

reactant: C[C:2](N1NC(=O)S1)=[O:3].O=C1N=NO[NH:1]1
product: C[C:2](N1NC(=O)S1)([N:1]1ON=NC1=O)[OH:3]
bonds: broken N1–H4; formed N1–C2, H4–O3
barrier: 30.9 ± 1.0 kcal/mol
reaction energy: -8.2 ± 1.0 kcal/mol

---

reactant: [SiH3][C@H]1C[PH:3][C@@H:2](/C=C\[CH3:1])O1
product: [SiH3]C(C[PH2:3])O/[CH:2]=C\C=[CH2:1]
bonds: broken C1–H4, C2–P3; formed P3–H4
barrier: 55.5 ± 0.6 kcal/mol
reaction energy: +18.4 ± 0.6 kcal/mol

reactant: C/C=C\[C@@H]1PC[C@H:2]([SiH3:3])[O:1]1
product: C/C=C\C1PC[CH2:2][SiH2:3][O:1]1
bonds: broken O1–C2, Si3–H4; formed O1–Si3, C2–H4
barrier: 55.8 ± 0.6 kcal/mol
reaction energy: -40.5 ± 0.6 kcal/mol

reactant: C/C=C\[C@H:1]1[O:2][C@@H]([SiH3])C[PH:3]1
product: C/C=C\[CH:1]=[P:3]/CC([SiH3])[OH:2]
bonds: broken C1–O2, P3–H4; formed O2–H4
barrier: 61.2 ± 0.6 kcal/mol
reaction energy: +6.2 ± 0.6 kcal/mol

reactant: C/C=C\[C@@H]1PC[C@H]([SiH3:2])[O:1]1
product: C/C=C\[C@@H]1PC[C@H]([SiH2-:2])[OH+:1]1
bonds: broken Si2–H3; formed O1–H3
barrier: 63.3 ± 0.6 kcal/mol
reaction energy: +62.8 ± 0.6 kcal/mol

---

reactant: OCN(F)C1=CC=C(Cl)[CH2:1][S:2]1
product: OCN(F)C(/C=C\C(Cl)=[CH2:1])=[S:2]
bonds: broken C1–S2
barrier: 27.7 ± 0.8 kcal/mol
reaction energy: +16.4 ± 0.8 kcal/mol

reactant: F[N:3](C1=[CH:4]C=C(Cl)CS1)[CH2:2][OH:1]
product: F/[N:3]=C1\SCC(Cl)=C[CH2:4]1.[O:1]=[CH2:2]
bonds: broken O1–H5, C2–N3; formed C4–H5
barrier: 37.5 ± 0.8 kcal/mol
reaction energy: +13.5 ± 0.8 kcal/mol

reactant: O[CH2:1][N:2](C1=CC=C(Cl)CS1)[F:3]
product: O/[CH:1]=[N:2]/C1=CC=C(Cl)CS1.[FH:3]
bonds: broken C1–H4, N2–F3; formed F3–H4
barrier: 42.5 ± 2.1 kcal/mol
reaction energy: -47.6 ± 0.8 kcal/mol

reactant: O[CH2:1][N:2](C1=CC=C(Cl)CS1)[F:3]
product: O/[CH:1]=[N:2]\C1=CC=C(Cl)CS1.[FH:3]
bonds: broken C1–H4, N2–F3; formed F3–H4
barrier: 45.1 ± 2.1 kcal/mol
reaction energy: -44.2 ± 0.8 kcal/mol

reactant: OCN(F)[C:1]1=CC=C(Cl)[CH2:2]S1
product: OCN(F)[CH:1]1C=CC(Cl)=[CH:2]S1
bonds: broken C2–H3; formed C1–H3
barrier: 54.5 ± 0.8 kcal/mol
reaction energy: +3.6 ± 0.8 kcal/mol

---

reactant: CC(N)/N=C/C[O:3][NH:2][CH3:1]
product: CC(N)/N=C/C[OH:3].[CH2:1]=[NH:2]
bonds: broken C1–H4, N2–O3; formed O3–H4
barrier: 58.6 ± 0.6 kcal/mol
reaction energy: -21.0 ± 0.6 kcal/mol

reactant: CNOC/C=[N:1]/[CH:2](C)[NH2:3]
product: CNOCC=[NH:1].C[CH:2]=[NH:3]
bonds: broken N1–C2, N3–H4; formed N1–H4
barrier: 59.4 ± 0.6 kcal/mol
reaction energy: +19.3 ± 0.6 kcal/mol

reactant: CNO[CH2:1]/C=N/[CH:2](C)[NH2:3]
product: CNO/[CH:1]=C/N=[CH:2]\C.[NH3:3]
bonds: broken C1–H4, C2–N3; formed N3–H4
barrier: 71.7 ± 0.6 kcal/mol
reaction energy: +14.3 ± 0.6 kcal/mol